Isomers by computed energy, kJ/mol (electronic energies, gas phase; best shapes found; ±3 kJ/mol)

isomer,energy
CC/C(CCC=N)=N\C,0
CC/C(CCC=N)=N/C,2
CCC(/C=C\CN)=N\C,21
C=N/C(=C\CCN)CC,22
CCC1=CCCNN1C,50

isomer,energy
C/C=C1/C(=N)COC1O,0
CC1C=C(COC=O)N1,57
CC1NC(CO)=C1C=O,69
C[C@H]1N[C@]2(CO2)[C@H]1C=O,125
C[C@H]1N[C@@]2(O)COC=C12,133
C[C@H]1NC2=C1[C@@H](O)OC2,149
CC1[NH+]=C(C[O-])/C1=C/O,280